Isomers, calculated energies in kJ/mol (gas phase, no zero-point energy; best shapes found; ±3 kJ/mol)

| isomer | energy |
|---|---|
| CC1=CCCCC(=S)O1 | 0 |
| C=C(S)C/C=C\C(C)=O | 42 |
| C=C/C=C(/C)OC(=C)S | 112 |